Isomers by computed energy, kcal/mol (gas phase, electronic energies; best shapes found; ±0.6 kcal/mol)

N/N=C\OC(Cl)C(=S)Br  0.0
NN1COC(Cl)=C(Br)S1  3.1
N=NCOC(Cl)C(=S)Br  9.5

C/C=[NH+]/N=C(/[O-])F  0.0
CC1NN1C(=O)F  6.4
C[C@H]1N2N1[C@@]2(O)F  37.2
C[C-]1N2[NH+]1C2(O)F  85.2

C#C[C@@H]1C(=C)[C@@]1(F)C=O  0.0
C#C[C@]1(C=C=C)O[C@H]1F  7.7
C#CC1=C(C(O)F)C1=C  13.3
C#C[C@@H]1C(=C)[C@@]12O[C@H]2F  23.2

OC[C@@H]1N=C(F)[C@@H](O)S1  0.0
O=C[C@@]1(F)N[C@H](S)CO1  3.6
O=C/C(F)=N\C(S)CO  16.4
O/C=C(F)\N=C(/S)CO  16.5
OCO/C=C(F)\N=C\S  23.3
OC/C=N/C(F)=C\OS  45.0